Substituent effects on [R]CN=[N+]=[N-] with phosphaethene ([3+2] cycloaddition), calculated (electronic energies, gas phase; relative to separate molecules; lowest routes found; machine-learned potential, ±2 kJ/mol)

R = oxiranyl: C=P.[N-]=[N+]=NCC1CO1 → C1OC1CN1CPN=N1

R,barrier / kJ/mol,reaction energy / kJ/mol
nitro,31,-148
cyano,31,-147
methyl,33,-138
H,34,-140
oxiranyl,40,-139